Hydrogen shift, calculated reaction energy (gas phase, no zero-point energy; closed-shell steps only; machine-learned potential)

(reaction energy; kcal/mol)
C[C@@H]1CN[C@@H](O)OC1>>C[C-]1C[NH2+]C(O)OC1  72.7 ± 0.6
CCNC1=NOCC(=O)C1>>CCNC1=[NH+]OC=C([O-])C1  43.4 ± 0.7
C#CC(=N)Cc1ccc(N)cc1>>C#CC(=N)CC1=CCC(=N)C=C1  27.0 ± 0.8
N=C(Cl)Cc1ccc(N)cc1>>N=C(Cl)CC1=CCC(=N)C=C1  27.1 ± 0.8
N[Si](N)(Br)C1COC=C1F>>N[Si](N)(Br)[C@@H]1C=[O+][CH-][C@@H]1F  36.5 ± 0.7
CCNC1=NOCC(=O)C1>>CCNC1=N[OH+]CC([O-])=C1  42.0 ± 0.7
COC(=O)[C@@H]1ON(C)[C@H]1C>>COC(=O)C1[OH+]N(C)[C-]1C  86.1 ± 0.7
CCCN1COPN1>>CCC[NH+]1CO[P-]N1  44.9 ± 0.6
S=C=C1PCS1>>S=[C-]C1=PC[SH+]1  53.7 ± 2.0
COC(=N)Cc1ccccc1>>COC(=N)/C=C1/C=CC=CC1  29.7 ± 0.8
CC1(C)NCCC1SCN>>CC1(C)[NH2+]C[CH-]C1SCN  66.6 ± 0.7
CC12CCC=C1CCN2>>CC12CCC=C1[CH-]C[NH2+]2  53.9 ± 0.7